Lowest calculated barriers found (gas phase, no zero-point energy; reactants and products apart; closed-shell steps only)

product, barrier, reaction energy (kJ/mol)

Reactions of N#CCO.c1ccncc1
C=O.[C-]#[NH+].c1ccncc1	134 ± 3	151 ± 3
OCC1=N[C@@H]2C=C[C@H]1C=N2	160 ± 3	49 ± 3
OCC1=N[C@@H]2C=C[C@H]1N=C2	163 ± 3	50 ± 3
OC=C=NC1C=CC=CN1	203 ± 3	147 ± 3
OC=C=NC1CC=CC=N1	270 ± 3	167 ± 3
N=C(CO)N1C=C=CC=C1	389 ± 3	204 ± 3

---

Reactions of C=C/C=C\OC.OCO
C/C=C\C(OC)OCO	209 ± 2	-66 ± 2

---

Reactions of CC1N=CC(=N)CO1
CC1=NC=C(N)CO1	279 ± 2	-32 ± 2
C=COCC(=N)C=N	289 ± 2	69 ± 2
C=C/N=C\C(=N)CO	291 ± 2	75 ± 2
CC1N=CC(N)=CO1	305 ± 2	1 ± 2
C/C=N/CC(=N)C=O	335 ± 2	15 ± 2
C/C=N/C=C=N.C=O	336 ± 3	184 ± 2
COC(C)/N=C\C#N	434 ± 2	40 ± 2

---

Reactions of Br.OCc1ccc(Cl)cc1
OCC1(Br)C=CC(Cl)=CC1	151 ± 3	41 ± 3
OCC1=CCC(Cl)=CC1Br	158 ± 3	43 ± 3
OC[C@H]1C=C[C@](Cl)(Br)C=C1	166 ± 3	69 ± 3
OC[C@@H]1C=CC(Cl)=C[C@H]1Br	168 ± 3	51 ± 3
OCC1=CC=C(Cl)C(Br)C1	182 ± 3	40 ± 3
OCC1=CCC(Cl)(Br)C=C1	189 ± 3	59 ± 3
OCC1=C[C@@H](Br)[C@H](Cl)C=C1	200 ± 3	47 ± 3

---

Reactions of F[C@@]1(S)SCO[C@H]1Cl
FC(=S)C(Cl)OCS	165 ± 2	41 ± 2
F.S=C1SCOC1Cl	183 ± 2	-6 ± 2
[CH2-][S+](Cl)C(F)(S)C=O	219 ± 2	160 ± 2
FC(=[SH+])C(Cl)OC[S-]	287 ± 9	266 ± 9
F[C-]1C(Cl)OC[S+]1S	297 ± 9	186 ± 2
FCOC(Cl)C(=S)S	300 ± 2	20 ± 2
F[C@]1(Cl)OCS[C@@H]1S	367 ± 2	-28 ± 2

---

Reactions of CSC(=O)CS.NPC#CCO
CSC(CS)OC(=C=PN)CO	120 ± 4	-28 ± 4
CSC(O)(CS)C(=C=PN)CO	124 ± 4	-53 ± 4
CSC(O)(CS)OCC#CPN	149 ± 4	-2 ± 4
CS.O=C(CS)NPC#CCO	166 ± 4	-10 ± 4
CSC(=O)CS/C(=C/PN)CO	179 ± 4	-146 ± 4
CSC(CS)OC(=C=CO)PN	194 ± 4	18 ± 4
CS.NP(C#CCO)C(=O)CS	238 ± 4	17 ± 4

---

Reactions of OB(O)C1C[OH+]1
OB(O)CC=[OH+]	122 ± 2	-104 ± 2

---

Reactions of N=CC1=CC(=S)CO1
N=CC(=O)/C=C1\CS1	134 ± 2	69 ± 2
N=Cc1cc(S)co1	241 ± 2	-18 ± 2
S=C1COC2(C=N2)C1	331 ± 3	141 ± 2
N=C=C1C=C(S)CO1	385 ± 3	115 ± 2